Loss of water: 10 computed examples (electronic energies, gas phase; products apart; closed-shell steps only)

(barrier, reaction energy; kcal/mol)
COC1(O)NCCN1 → COC1=NCCN1.O: 36.8 ± 0.6, 4.0 ± 0.6
OCC(O)(O)C(O)(S)CS → O.OCC(O)(O)C(=S)CS: 43.3 ± 0.7, 15.7 ± 0.7
C=NC=C=NC(N)O → C=NC=C=NC=N.O: 56.4 ± 0.6, 14.3 ± 0.6
CC(C)(O)C1(O)COC1 → CC1(C)COCC1=O.O: 60.7 ± 0.4, -15.8 ± 0.4
C/C(=N\CN)N(C)O → C=N/C(C)=N/CN.O: 65.6 ± 0.6, -15.3 ± 0.6
C=C(C)NC1(O)NN1 → C=C(C)N=C1NN1.O: 66.2 ± 0.6, 23.9 ± 0.6
CC(C)(O)C1(O)COC1 → C=C(C)C1(O)COC1.O: 69.5 ± 0.4, 17.9 ± 0.4
CO/N=C(/OC)C(C)O → C=C/C(=N\OC)OC.O: 72.5 ± 0.6, 13.0 ± 0.6
C=CC(C)(O)CO → C=C/C(C)=C\O.O: 76.4 ± 0.3, 9.5 ± 0.3
CC1=C[C@](C)(O)[C@H](F)C1 → CC1=C=C(C)C(F)C1.O: 86.8 ± 0.6, 75.2 ± 2.1